Loss of formaldehyde, calculated reaction energy and barrier (gas phase, electronic energies; products apart; closed-shell steps only; machine-learned potential)

reaction energy, barrier in kcal/mol
C=C1/C(=C/C)N1OC | C=C1N=C1CC.C=O | -28.1 ± 0.6 | 28.6 ± 0.6
C=C(O)C(C=N)/C=C/OCO | C=C(O)C(C=N)CC=O.C=O | 5.9 ± 0.8 | 37.1 ± 0.8
C[BH2-]N(C#[O+])CO | C=O.C[BH2-]N=C=[OH+] | 39.5 ± 0.5 | 38.6 ± 0.5
C=C=C(C(O)F)C(C)(C)OC | C=CC(=C(C)C)C(O)F.C=O | 2.2 ± 0.8 | 46.7 ± 0.8
CO[C@@H](/N=C\Cl)[C@@H](C)F | C=O.CC(F)/C=N/CCl | 17.7 ± 0.6 | 49.4 ± 0.6
C=C(CC)COC | C=C(C)CC.C=O | 7.8 ± 0.3 | 49.5 ± 0.3
CCSC1=C(CO)C1C | C=O.CCSC1=CC1C | 21.1 ± 0.6 | 71.4 ± 2.1
OCC#CSCCl | C#CSCCl.C=O | 20.9 ± 0.5 | 79.1 ± 0.5
CCC/N=N/CO | C=O.CCCN=N | 22.8 ± 0.5 | 90.6 ± 0.5
C=C(Br)C(N)(CO)CCC | C=C(Br)C(N)CCC.C=O | 19.8 ± 0.7 | 92.5 ± 0.7
C#CC(C)/C(CO)=N/C | C#CC(C)/C=N/C.C=O | 19.5 ± 0.6 | 94.5 ± 0.6
C=C(C)[C@@H](CCO)[C@@H](C)F | C=C(C)[C@@H](C)[C@@H](C)F.C=O | 18.9 ± 0.7 | 98.0 ± 0.7